[R]C(C=C)OC=N (loss of isocyanic acid): computed barriers for 26 substituents R (gas phase, electronic energies; products apart; closed-shell steps only; lowest routes found; machine-learned potential, ±0.03 eV)

R = difluoromethyl: C=CC(OC=N)C(F)F → C/C=C/C(F)F.N=C=O

R,barrier relative to R = H / eV,reaction energy / eV
dimethylamino,-0.72,-0.43
amino,-0.37,-0.27
2-thienyl,-0.32,-0.62
methoxy,-0.31,-0.37
4-fluorophenyl,-0.24,-0.55
4-chlorophenyl,-0.23,-0.56
dihydroxyboryl,-0.21,-0.49
4-pyridyl,-0.18,-0.59
2-hydroxyethyl,-0.16,-0.50
2-oxopropyl,-0.16,-0.43
methyl,-0.15,-0.41
ethynyl,-0.15,-0.71
ethyl,-0.12,-0.40
acetoxy,-0.11,-0.34
carboxymethyl,-0.10,-0.41
chloromethyl,-0.08,-0.45
cyano,-0.07,-0.76
methoxymethyl,-0.07,-0.45
fluoromethyl,-0.05,-0.46
carboxy,-0.04,-0.66
difluoromethyl,-0.02,-0.52
H,0.00,-0.45
trifluoromethoxy,0.01,-0.40
methylsulfonyl,0.03,-0.55
trifluoromethyl,0.07,-0.57
chloro,0.08,-0.44
(R = H: 2.31 eV)